[R]C1CC(=O)NC1=O ([1,3] hydrogen shift): calculated barriers against R (electronic energies, gas phase; closed-shell steps only; lowest routes found; ±0.7 kcal/mol)

R = propargyl: C#CCC1CC(=O)NC1=O → C#CCC1C=C(O)NC1=O

| R | barrier (kcal/mol) | reaction energy (kcal/mol) |
|---|---|---|
| bromo | 77.8 | 22.5 |
| silyl | 77.8 | 23.1 |
| trimethylsilyl | 77.9 | 23.6 |
| fluoro | 78.0 | 23.6 |
| tert-butyl | 78.2 | 24.1 |
| chloro | 78.2 | 23.1 |
| methylthio | 78.3 | 23.8 |
| cyclobutyl | 78.4 | 24.6 |
| cyano | 78.5 | 23.2 |
| trifluoromethyl | 78.6 | 23.4 |
| oxiranyl | 78.6 | 24.9 |
| phenoxy | 78.8 | 24.3 |
| propargyl | 79.2 | 24.7 |
| fluoromethyl | 79.3 | 24.6 |
| methyl | 79.4 | 24.8 |
| H | 79.5 | 24.9 |
| methoxy | 79.6 | 25.0 |
| amino | 79.8 | 26.1 |
| ethynyl | 79.8 | 24.6 |
| 2-hydroxyethyl | 79.9 | 23.9 |
| methoxycarbonyl | 80.0 | 25.5 |
| 2-oxopropyl | 80.0 | 25.0 |
| chloromethyl | 80.3 | 24.4 |
| isopropyl | 80.3 | 25.1 |
| aminomethyl | 80.4 | 25.6 |
| difluoromethyl | 80.6 | 24.3 |
| dimethylamino | 80.6 | 25.9 |
| dihydroxyboryl | 81.2 | 24.0 |
| carboxymethyl | 81.7 | 24.8 |
| carbamoyl | 82.7 | 24.7 |